[R]CN=C=N with phosphine (addition): computed barriers against R (gas phase, electronic energies; relative to separate molecules; closed-shell steps only; lowest routes found)

R = trifluoromethoxy: N=C=NCOC(F)(F)F.P → FC(F)(F)OC/N=C/NP

| R | barrier (kcal/mol) | reaction energy (kcal/mol) |
|---|---|---|
| nitro | 54.8 ± 0.6 | -26.4 ± 0.6 |
| trifluoromethoxy | 55.3 ± 0.7 | -27.4 ± 0.7 |
| hydroxy | 57.0 ± 2.0 | -24.6 ± 0.4 |
| methyl | 57.6 ± 0.4 | -24.3 ± 0.4 |
| trifluoromethyl | 57.8 ± 0.6 | -26.7 ± 0.6 |
| acetoxy | 58.0 ± 0.6 | -25.5 ± 0.6 |
| 4-methylphenyl | 58.0 ± 2.2 | -24.1 ± 0.8 |
| acetamido | 59.9 ± 0.6 | -23.0 ± 0.6 |
| methoxy | 65.4 ± 0.5 | -24.2 ± 0.5 |